Ring closure (ring of 4), calculated barrier and reaction energy (gas phase, electronic energies; closed-shell steps only)

(barrier, reaction energy; kcal/mol)
O=C=C(Cl)C1=NCCO1 → O=C1C(Cl)=C2OCCN12: 20.6 ± 0.6, +17.7 ± 0.6
C=C=C=C(O)/N=C/C → C=C=C1C(O)=NC1C: 26.3 ± 0.6, -8.8 ± 0.6
C=C=C(/N=N\C=O)[SiH](F)F → C=C1C([SiH](F)F)=NN1C=O: 26.4 ± 0.7, -24.4 ± 0.7
O=c1o[nH]cc1C=S → O=C1ONC2SC=C12: 37.2 ± 0.6, +30.5 ± 0.6
C=C(C)C=C=CCC → CC/C=C1/C=C(C)C1: 38.7 ± 0.3, -2.8 ± 0.3
C=N/C(O)=C\SC=O → O=CSC1CN=C1O: 38.9 ± 0.6, -2.1 ± 0.6
C=C/N=C(/CO)SSC → CSSC1(CO)CC=N1: 41.4 ± 0.6, +7.4 ± 0.6
C=C(C#N)C(CO)=C(C)C → CC1(C)CC(C#N)=C1CO: 42.1 ± 0.7, +2.6 ± 0.7
C=NC(C#CC)=C(C)C → CC#CC1=NCC1(C)C: 44.2 ± 0.6, +5.2 ± 0.6
C=C/C(C)=C(\Cl)C(C)Cl → CC1=CC[C@]1(Cl)[C@H](C)Cl: 52.0 ± 0.6, +3.4 ± 0.6
C=C1C=NCCC1=O → C1=NCCC2=C1CO2: 58.3 ± 0.6, +35.5 ± 0.6
[BH3-]O/C(C=C)=[O+]\C → [BH3-][O+]1CC=C1OC: 65.1 ± 0.5, +42.1 ± 0.5